[R]CC(=O)N=[N+]=[N-] with formonitrile oxide ([3+2] cycloaddition): computed barriers against R (electronic energies, gas phase; relative to separate molecules; lowest routes found; ±0.7 kcal/mol)

R = chloro: C#[N+][O-].[N-]=[N+]=NC(=O)CCl → [N-]=[N+]=NC1(CCl)OC=NO1

| R | barrier relative to R = H (kcal/mol) | reaction energy (kcal/mol) |
|---|---|---|
| H | 0.0 | -26.4 |
| dihydroxyboryl | 1.5 | -23.3 |
| bromo | -2.2 | -27.4 |
| difluoromethyl | -0.2 | -25.9 |
| chloro | -2.4 | -28.3 |
(R = H: 20.1 kcal/mol)